Isomers, calculated energies in kcal/mol (electronic energies, gas phase; best shapes found)

O=CC(F)=C(Cl)Cl < FC1=C(Cl)OC1Cl < FC1=COC1(Cl)Cl < F/C=C1/OC1(Cl)Cl
0.0, 25.1 ± 0.5, 27.9 ± 0.5, 34.1 ± 0.5

---

C=C=C(C(C)=O)C(C)(C)C#N < C=C=C(C(=C)O)C(C)(C)C#N < CC(=O)C#CCN=C=C(C)C
0.0, 13.9 ± 0.8, 35.5 ± 0.8

---

C#CC(=O)C(C)=C(C)C < C#C/C(O)=C(\C)C(=C)C < C=C(C)C1(C)C(=C)C1=O < C#C[C@@H]1O[C@@]1(C)C(=C)C
0.0, 5.2 ± 0.4, 15.6 ± 0.4, 20.3 ± 0.4

---

C=CC(CC)/C(C)=N\N=C < C=CC(CC)C(=C)/N=N\C < C=CC(CC)C(=C)[N-][NH+]=C
0.0, 18.9 ± 0.7, 24.3 ± 0.7

---

ClC1=CC(Cl)C=N1 < ClC1=N[C@@H]2[C@@H](Cl)[C@H]12 < Cl[C@@H]1[C@H]2C=N[C@@]12Cl < ClC1=C[C@H]2[C@H](Cl)N12 < ClC1=N[C]C(Cl)C1 < ClC(Cl)[C@@H]1C2=N[C@H]21
0.0, 38.5 ± 0.5, 45.6 ± 0.5, 47.2 ± 0.5, 59.9 ± 2.1, 72.7 ± 0.5

---

CC(=O)C1=CNCC1Cl < CC(=O)C1=CCNC1Cl < C/C(O)=C1\C=NCC1Cl
0.0, 3.3 ± 0.6, 4.9 ± 0.6